Calculated barriers (electronic energies, gas phase; relative to the pair in contact; closed-shell steps only)

C[Si](C)(C)C=N.[N-]=[N+]=[N-]

| product | barrier (kJ/mol) | kind |
|---|---|---|
| C[Si](C)(C)C1N=N[N-]N1 | 118 ± 3 | [3+2] cycloaddition |
| C[Si](C)(C)C1[N-]N=NN1 | 118 ± 3 | [3+2] cycloaddition |
| C[Si-](C)(C)=CN=N.N#N | 274 ± 4 |  |

CC#CC=N.[Br-]

| product | barrier (kJ/mol) | kind |
|---|---|---|
| CBr.[C-]#CC=N | 243 ± 2 | substitution at carbon |
| N=CBr.[C-]#CC | 300 ± 2 | substitution at carbon |

C=[O+]C.N=CCN

| product | barrier (kJ/mol) | kind |
|---|---|---|
| C/[NH+]=C\CN.C=O | 19 ± 2 | substitution at carbon |

N=CCCl.[NH4+]

| product | barrier (kJ/mol) | kind |
|---|---|---|
| N.[NH2+]=CCCl | 12 ± 2 | hydrogen transfer between molecules |

CS(=O)(=O)C=N.[Br-]

| product | barrier (kJ/mol) | kind |
|---|---|---|
| Br.C#N.CS(=O)[O-] | 131 ± 2 | loss of hydrogen bromide |
| CS(=O)[O-].N=CBr | 146 ± 3 | substitution at carbon |
| CBr.N=CS(=O)[O-] | 152 ± 2 | substitution at carbon |

N=CO.[Br-]

| product | barrier (kJ/mol) | kind |
|---|---|---|
| NC=O.[Br-] | 119 ± 1 | hydrogen shift, carried by another molecule |
| C#N.O.[Br-] | 255 ± 1 | loss of water |

N=Cc1cccs1.[CH2-]C#N

| product | barrier (kJ/mol) | kind |
|---|---|---|
| N#CCC1C=C/C(=C\[NH-])S1 | 47 ± 3 | addition |

CSC=N.[Cl-]

| product | barrier (kJ/mol) | kind |
|---|---|---|
| CCl.N=C[S-] | 116 ± 1 | substitution at carbon |
| C#N.C[S-].Cl | 131 ± 2 | loss of hydrogen chloride |
| C[S-].N=CCl | 174 ± 2 | substitution at carbon |

C[O-].N=Cc1ccc(N)cc1

| product | barrier (kJ/mol) | kind |
|---|---|---|
| CO.N=Cc1[c-]cc(N)cc1 | 23 ± 3 | hydrogen transfer between molecules |
| CO.N=[C-]c1ccc(N)cc1 | 49 ± 3 | hydrogen transfer between molecules |

CSC=N.[Br-]

| product | barrier (kJ/mol) | kind |
|---|---|---|
| CBr.N=C[S-] | 109 ± 2 | substitution at carbon |
| Br.C#N.C[S-] | 161 ± 2 | loss of hydrogen bromide |
| C[S-].N=CBr | 182 ± 2 | substitution at carbon |

C=[O+]C.COC(=O)C=N

| product | barrier (kJ/mol) | kind |
|---|---|---|
| C=O.CO/C(C=N)=[O+]\C | 216 ± 3 | substitution at carbon |

CS(=O)(=O)C=N.[CH2-]C#N

| product | barrier (kJ/mol) | kind |
|---|---|---|
| C#N.CC#N.CS(=O)[O-] | 13 ± 3 | loss of hydrogen cyanide |
| CS(=O)[O-].N#CCC=N | 15 ± 3 | substitution at carbon |
| C=S(=O)([O-])C=N.CC#N | 41 ± 3 | hydrogen transfer between molecules |
| CC#N.CS(=O)([O-])=C=N | 44 ± 3 | hydrogen transfer between molecules |